Lowest calculated barriers found (electronic energies, gas phase; ±0.5 kcal/mol)

{"reactant": "C=C([SiH3])C#COC", "reactions_kcal_mol": [{"product": "C=C1[SiH2]/C1=C/OC", "barrier": 49.5, "reaction_energy": -1.6}, {"product": "C=C1[SiH2]/C1=C\\OC", "barrier": 53.5, "reaction_energy": -3.1}, {"product": "CC([SiH3])=C=C1CO1", "barrier": 78.0, "reaction_energy": 4.8}]}